Computed reactions, easiest found (electronic energies, gas phase; products apart; closed-shell steps only; from a machine-learned potential)

From C=C[C@H]1CCC[C@H](OS(=O)(=O)O)C1
* C=C[C@H]1CCC[C@H]([OH+]S(=O)(=O)[O-])C1, barrier 1.91 ± 0.04 eV; ΔE = 0.63 ± 0.04 eV  ([1,3] hydrogen shift)


From OOC1CCCCC1
* O.O=CC1CCCC1, barrier 2.16 ± 0.09 eV; ΔE = -2.10 ± 0.01 eV  (loss of water)


From O=[N+]([O-])NC1CCCCC1
* [O-]/[N+](O)=N\C1CCCCC1, barrier 1.66 ± 0.03 eV; ΔE = 0.35 ± 0.03 eV  ([1,3] hydrogen shift)
* N=C1CCCCC1.O=NO, barrier 2.31 ± 0.03 eV; ΔE = 0.02 ± 0.03 eV
* C1=CCCCC1.N=[N+]([O-])O, barrier 2.66 ± 0.03 eV; ΔE = 1.36 ± 0.03 eV
* N=[N+]([O-])OC1CCCCC1, barrier 3.23 ± 0.03 eV; ΔE = 0.56 ± 0.03 eV  ([1,3] shift of a group)


From CS(=O)(=O)OC1CCCCC1
* C1=CCCCC1.CS(=O)(=O)O, barrier 2.16 ± 0.03 eV; ΔE = 0.80 ± 0.03 eV
* C=S(=O)(O)OC1CCCCC1, barrier 3.21 ± 0.03 eV; ΔE = 2.10 ± 0.03 eV  ([1,3] hydrogen shift)
* CS1(=O)(O)OC2CCCCC21, barrier 4.06 ± 0.03 eV; ΔE = 2.17 ± 0.03 eV
* C[SH](=O)=O.O=C1CCCCC1, barrier 4.26 ± 0.03 eV; ΔE = 1.09 ± 0.03 eV